Calculated reactions, lowest barriers found (gas phase, no zero-point energy; reactants and products apart; closed-shell steps only; from a machine-learned potential)

reaction, barrier, reaction energy (kcal/mol)
CCC(Br)(CC)SC(C)F >> Br.C/C=C(/CC)SC(C)F  39.3 ± 0.7  19.2 ± 0.7
CCC(Br)(CC)SC(C)F >> C=CSC(Br)(CC)CC.F  54.6 ± 0.7  15.0 ± 0.7
CCC(Br)(CC)SC(C)F >> C/C=C(\Br)CC.CC(F)S  70.9 ± 2.1  21.6 ± 0.7
C=C=C1CCN(C)N1C >> C=C/C(CCN=C)=N\C  45.2 ± 0.7  -25.6 ± 0.6
C=C=C1CCN(C)N1C >> C=C=C(CCNC)N=C  67.0 ± 0.7  -6.5 ± 0.6
C=C=C1CCN(C)N1C >> C=C=C(CCN=C)NC  68.8 ± 0.6  -10.9 ± 0.6
CCO.O=[N+]([O-])/C=C\Cl >> CCOC(Cl)/C=[N+](/[O-])O  21.2 ± 0.6  -12.0 ± 0.6
CCO.O=[N+]([O-])/C=C\Cl >> CCO/C=C\Cl.O=NO  43.8 ± 0.7  -7.0 ± 0.6
CCO.O=[N+]([O-])/C=C\Cl >> C[C@@H](O)[C@@H](Cl)/C=[N+](/[O-])O  57.5 ± 0.6  -23.2 ± 0.6
C#N.COC/C=C\[N+](=O)[O-] >> COCC1C=[N+]([O-])OC=N1  32.0 ± 0.7  -7.5 ± 0.7
C=C(/C=C1\C=CC=[S+]1)[N+](=O)[O-] >> O=[N+]([O-])C1=CC2=[S+][C@@H]3[C@H](C1)[C@H]23  107.2 ± 0.8  52.0 ± 0.8
CN(C)[C@@]1(N(C)[SiH3])CO[C@H]1Br >> CN(C)C(C=O)(CBr)N(C)[SiH3]  61.3 ± 0.8  -16.8 ± 0.8
CN(C)[C@@]1(N(C)[SiH3])CO[C@H]1Br >> C=O.CN(C)/C(=C/Br)N(C)[SiH3]  63.5 ± 2.1  6.9 ± 0.8
CN(C)[C@@]1(N(C)[SiH3])CO[C@H]1Br >> C=C(N(C)C)N(C)[SiH3].O=CBr  64.8 ± 0.8  -8.1 ± 0.8
CN(C)[C@@]1(N(C)[SiH3])CO[C@H]1Br >> CN([SiH3])[C@]1([NH+](C)C)[CH-]O[C@H]1Br  69.3 ± 0.8  58.9 ± 0.8
CN(C)[C@@]1(N(C)[SiH3])CO[C@H]1Br >> CN(C)C1=COC1Br.CN[SiH3]  69.7 ± 0.8  25.5 ± 0.8